Calculated reactions (electronic energies, gas phase; relative to separate molecules; closed-shell steps only)

reactant: C=C[C:1]#C[CH2:2][NH:3][CH:4]1CC1
product: C1C[C:4]1=[NH:3].C=C[CH:1]=C=[CH2:2]
bonds: broken C2-N3, C4-H5; formed C1-H5
barrier: 248 ± 3 kJ/mol

reactant: C=CC#CC[NH:1][CH:2]1C[CH2:3]1
product: C=CC#CC/[N:1]=[CH:2]/C[CH3:3]
bonds: broken N1-H4, C2-C3; formed C3-H4
barrier: 265 ± 3 kJ/mol

reactant: C=CC#CCN[CH:1]1[CH2:2][CH2:3]1
product: C=CC#CCN[CH2:1][CH:3]=[CH2:2]
bonds: broken C1-C2, C3-H4; formed C1-H4
barrier: 290 ± 3 kJ/mol

reactant: C=CC#CC[NH:1]C1C[CH2:2]1
product: C=CC#CC[NH2+:1]C1C[CH-:2]1
bonds: broken C2-H3; formed N1-H3
barrier: 311 ± 3 kJ/mol

reactant: C=CC#[C:1][CH2:2][NH:3]C1CC1
product: C1CC1[N:3]=[CH2:2].C=CC#[CH:1]
bonds: broken C1-C2, N3-H4; formed C1-H4
barrier: 325 ± 3 kJ/mol

reactant: CC(CO)C[CH2:3][NH:2][BH2:1]
product: CC(CO)C[CH3:3].[BH:1]=[NH:2]
bonds: broken B1-H4, N2-C3; formed C3-H4
barrier: 363 ± 2 kJ/mol

reactant: BNCCC(C)[CH2:1][OH:2]
product: BNCCC(C)[CH:1]=[O:2].[H:3][H:4]
bonds: broken C1-H3, O2-H4; formed H3-H4
barrier: 378 ± 2 kJ/mol

reactant: BNCC[CH:1](C)[CH2:2][OH:3]
product: BNCC[CH2:1]C.[CH2:2]=[O:3]
bonds: broken C1-C2, O3-H4; formed C1-H4
barrier: 387 ± 2 kJ/mol

reactant: C1B2CC12[CH:2]=[NH:1].O=NSC([CH3:3])=[O:4]
product: O=NSC(=[CH2:3])[O:4][CH:2](C12CB1C2)[NH2:1]
bonds: broken C3-H5; formed N1-H5, C2-O4
barrier: 121 ± 4 kJ/mol

reactant: C(C12CB1C2)=[NH:1].C[C:2](SN=O)=[O:3]
product: C[C:2](SN=O)(/[N:1]=C/C12CB1C2)[OH:3]
bonds: broken N1-H4; formed N1-C2, H4-O3
barrier: 129 ± 4 kJ/mol

reactant: CC[C@]1(C)OCC[C@@:1]1([CH3:2])[OH:3]
product: CCC1(C)OCC[C:1]1=[CH2:2].[OH2:3]
bonds: broken C1-O3, C2-H4; formed O3-H4
barrier: 293 ± 2 kJ/mol

reactant: CC[C@]1(C)OC[CH2:1][C@@:2]1(C)[OH:3]
product: CCC(C)(OC[CH3:1])[C:2](C)=[O:3]
bonds: broken C1-C2, O3-H4; formed C1-H4
barrier: 350 ± 2 kJ/mol

reactant: CC[C@@]1(C)[C@](C)(O)[CH2:3][CH2:2][O:1]1
product: CC[C@@](C)([C@](C)(O)[CH:3]=[CH2:2])[OH:1]
bonds: broken O1-C2, C3-H4; formed O1-H4
barrier: 359 ± 2 kJ/mol

reactant: CC[C@:1]1(C)OCC[C@@:2]1(C)[OH:3]
product: CC[CH:1](C)OCC[C:2](C)=[O:3]
bonds: broken C1-C2, O3-H4; formed C1-H4
barrier: 364 ± 2 kJ/mol

reactant: CC[C@]1(C)OCC[C@@:1]1([CH3:2])[OH:3]
product: CCC1(C)OCC[C:1]1=[O:3].[CH4:2]
bonds: broken C1-C2, O3-H4; formed C2-H4
barrier: 378 ± 2 kJ/mol

reactant: CC[C@@:1]1(C)[C@](C)(O)C[CH2:3][O:2]1
product: CC[C@@H:1](C)[C@](C)(O)C[CH:3]=[O:2]
bonds: broken C1-O2, C3-H4; formed C1-H4
barrier: 387 ± 9 kJ/mol

reactant: CC[O+:1](C)[C:3](C)(C)[CH3:2]
product: CC[O+:1](C)[CH2:2][CH:3](C)C
bonds: broken O1-C3, C2-H4; formed O1-C2, C3-H4
barrier: 150 ± 1 kJ/mol

reactant: CC(C)(C)[O+:1](C)[CH2:2][CH3:3]
product: CC(C)(C)[OH+:1]C.[CH2:2]=[CH2:3]
bonds: broken O1-C2, C3-H4; formed O1-H4
barrier: 181 ± 1 kJ/mol

reactant: CC(C)(C)[O+:2]([CH3:1])[CH2:3]C
product: CC(C)(C)/[O+:2]=[CH:3]/C.[CH4:1]
bonds: broken C1-O2, C3-H4; formed C1-H4
barrier: 313 ± 2 kJ/mol

reactant: C[C:1]1(CCF)[CH2:2][CH2:3][O:4]1
product: C[C:1](CCF)=[CH2:2].[CH2:3]=[O:4]
bonds: broken C1-O4, C2-C3
barrier: 245 ± 2 kJ/mol

reactant: CC1([CH2:1][CH2:2][F:3])CCO1
product: CC1([CH:1]=[CH2:2])CCO1.[FH:3]
bonds: broken C1-H4, C2-F3; formed F3-H4
barrier: 263 ± 2 kJ/mol

reactant: C[C:1]1(CCF)[CH2:2][CH2:3][O:4]1
product: C[C:1](CCF)=[O:4].[CH2:2]=[CH2:3]
bonds: broken C1-C2, C3-O4
barrier: 274 ± 2 kJ/mol

reactant: CC(N)CN=C=[C:1]([Cl:2])[NH:3]S
product: CC(N)CN=C=[C:1]=[N:3]S.[ClH:2]
bonds: broken C1-Cl2, N3-H4; formed Cl2-H4
barrier: 199 ± 3 kJ/mol

reactant: C[CH:1]([NH2:2])[CH2:3]N=[C:4]=C(Cl)NS
product: C[CH:1]=[NH:2].SN/C(Cl)=[CH:4]/N=[CH2:3]
bonds: broken C1-C3, N2-H5; formed C4-H5
barrier: 201 ± 3 kJ/mol

reactant: CC(N)CN=[C:1]=C(Cl)[NH:2]S
product: CC(N)C/N=[CH:1]/C(Cl)=[N:2]/S
bonds: broken N2-H3; formed C1-H3
barrier: 202 ± 3 kJ/mol

reactant: N[CH:2]([CH3:1])[CH2:3]N=[C:4]=C(Cl)NS
product: N[CH:2]=[CH2:1].SN/C(Cl)=[CH:4]/N=[CH2:3]
bonds: broken C1-H5, C2-C3; formed C4-H5
barrier: 231 ± 3 kJ/mol

reactant: CC(N)[CH2:1]N=C=[C:2](NS)[Cl:3]
product: CC(N)/[CH:1]=N/C#[C:2]NS.[ClH:3]
bonds: broken C1-H4, C2-Cl3; formed Cl3-H4
barrier: 234 ± 3 kJ/mol

reactant: C[CH:1]([NH2:2])[CH2:3]N=C=C(Cl)NS
product: C[CH:1]=[NH:2].SNC(Cl)=C=N[CH3:3]
bonds: broken C1-C3, N2-H4; formed C3-H4
barrier: 329 ± 9 kJ/mol

reactant: F/C([OH:1])=[CH:2]\S.O=C(OCl)[N+:3]#[C-:4]
product: O=C(OCl)[NH:3][C:4][CH:2](S)C(F)=[O:1]
bonds: broken O1-H5; formed C2-C4, H5-N3
barrier: 65 ± 3 kJ/mol

reactant: CC(C=[C:2]=[S:3])O[CH3:1]
product: CC1C=[C:2]([SH:3])[CH2:1]O1
bonds: broken C1-H4; formed C1-C2, S3-H4
barrier: 220 ± 2 kJ/mol

reactant: C[O:1][CH:2](C)[CH:3]=C=S
product: C[CH:2]=[C:3]=C=S.C[OH:1]
bonds: broken O1-C2, C3-H4; formed O1-H4
barrier: 245 ± 2 kJ/mol

reactant: COC(C)[CH:1]=C=[S:2]
product: COC(C)[C:1]#C[SH:2]
bonds: broken C1-H3; formed S2-H3
barrier: 250 ± 2 kJ/mol

reactant: CO[CH:1](C=[C:3]=S)[CH3:2]
product: CO/[CH:1]=C/[C:3](=S)[CH3:2]
bonds: broken C1-C2; formed C2-C3
barrier: 297 ± 2 kJ/mol

reactant: CCC(=[CH2:1])[CH2:2][N:3](CBr)[CH3:4]
product: BrC[N:3]=[CH2:4].CCC([CH3:1])=[CH2:2]
bonds: broken C2-N3, C4-H5; formed C1-H5
barrier: 253 ± 3 kJ/mol

reactant: C=C(C[N:2](C)[CH2:3][Br:4])[CH2:1]C
product: C=C1C[NH+:2](C)[CH2:3][CH:1]1C.[Br-:4]
bonds: broken C1-H5, C3-Br4; formed C1-C3, N2-H5
barrier: 336 ± 3 kJ/mol

reactant: CO[C@H:2](C#[CH:1])[C@H:3](C(C)=O)[OH:4]
product: CC(=O)[CH:3]=[O:4].CO[CH:2]=C=[CH2:1]
bonds: broken C2-C3, O4-H5; formed C1-H5
barrier: 178 ± 2 kJ/mol

reactant: CC(=O)[C@H](O)[C@@H:2](C#[CH:1])[O:3][CH3:4]
product: CC(=O)C(O)[CH:2]=C=[CH2:1].[O:3]=[CH2:4]
bonds: broken C2-O3, C4-H5; formed C1-H5
barrier: 201 ± 2 kJ/mol

reactant: CO[C@H:2](C#[CH:1])[C@@H](O)[C:3](C)=[O:4]
product: CO[C:2]1=C=[CH:1][O:4][C@H:3](C)[C@@H]1O
bonds: broken C2-H5; formed C1-O4, C3-H5
barrier: 277 ± 2 kJ/mol

reactant: CO[C@@H]([C@@H](O)C([CH3:3])=[O:4])[C:2]#[CH:1]
product: CO[C@H]1[C@@H](O)C(=[CH2:3])[O:4][C:2]1=[CH2:1]
bonds: broken C3-H5; formed C1-H5, C2-O4
barrier: 297 ± 9 kJ/mol

reactant: C#C[C@@H](OC)[C@@H](O)C([CH3:1])=[O:2]
product: C#C[C@@H](OC)[C@@H](O)C(=[CH2:1])[OH:2]
bonds: broken C1-H3; formed O2-H3
barrier: 297 ± 2 kJ/mol

reactant: CO[C@@H]([C@H](C(C)=O)[OH:3])[C:2]#[CH:1]
product: CO[C@H]1[C@H](C(C)=O)[O:3][C:2]1=[CH2:1]
bonds: broken O3-H4; formed C1-H4, C2-O3
barrier: 335 ± 2 kJ/mol

reactant: C[CH2:2]/C(N)=C(/N)C=[CH2:1]
product: C/[CH:2]=C(N)/C(N)=C\[CH3:1]
bonds: broken C2-H3; formed C1-H3
barrier: 164 ± 3 kJ/mol

reactant: CC/[C:2](N)=C(/N)C=[CH2:1]
product: CC[C:2]1(N)C(N)=C[CH2:1]1
bonds: formed C1-C2
barrier: 167 ± 2 kJ/mol

reactant: CC/C(=C(/N)C=[CH2:1])[NH2:2]
product: CCC(/C(N)=C\[CH3:1])=[NH:2]
bonds: broken N2-H3; formed C1-H3
barrier: 289 ± 9 kJ/mol

reactant: C=C/C(N)=C(/[NH2:1])[CH2:2]C
product: C=C[C-](N)/C([NH3+:1])=[CH:2]/C
bonds: broken C2-H3; formed N1-H3
barrier: 325 ± 2 kJ/mol

reactant: C=[CH:1]/C(=C(/N)CC)[NH2:2]
product: C=[C-:1]/C(=C(/N)CC)[NH3+:2]
bonds: broken C1-H3; formed N2-H3
barrier: 334 ± 2 kJ/mol

reactant: N/C(C[CH3:3])=C(\N)[CH:2]=[CH2:1]
product: NC1=C(N)[CH:2]([CH3:1])[CH2:3]C1
bonds: broken C3-H4; formed C1-H4, C2-C3
barrier: 405 ± 2 kJ/mol